Calculated relative energies of isomers, kJ/mol (electronic energies, gas phase; best shapes found; machine-learned potential)

| isomer | energy |
|---|---|
| C=NSC1=C(C)SC1 | 0 |
| C=NSC(=C)C(C)=S | 6 ± 2 |
| C=C=C(CS)SN=C | 80 ± 2 |
| C=[N+]1C/C(=C(/C)[S-])S1 | 161 ± 2 |

| isomer | energy |
|---|---|
| C[C@H]1N[C@H](N)CC(Br)=C1F | 0 |
| C=C/C(F)=C(/Br)CC(N)N | 56 ± 3 |
| CC(N)/C(F)=C(/Br)CC=N | 66 ± 3 |

| isomer | energy |
|---|---|
| CP1CCC=C(O)C1=O | 0 |
| CP1CCCC(=O)C1=O | 17 ± 3 |
| CP1CC=CC(O)=C1O | 46 ± 3 |
| CP(C=O)CCC=C=O | 115 ± 3 |
| CP1CCC=C2OC21O | 222 ± 3 |

| isomer | energy |
|---|---|
| [N-]=[N+]=CC(=O)CCF | 0 |
| FCCc1cnno1 | 25 ± 2 |
| N=N[C@H]1C(=O)C[C@@H]1F | 86 ± 2 |

| isomer | energy |
|---|---|
| C[C@@H](O)[C@@H](C)/C=C\O | 0 |
| C[C@@H]1[C@@H](C)O[C@H]1CO | 41 ± 1 |
| C[C-]1[C@@H](C)[OH+][C@H]1CO | 369 ± 2 |

| isomer | energy |
|---|---|
| N=C1OOCC1F | 0 |
| N=C(/C=C/F)OO | 15 ± 2 |
| N=C1OOC1CF | 51 ± 2 |

| isomer | energy |
|---|---|
| COC1(C[SiH3])CNC1=O | 0 |
| COC1(C[SiH3])CN=C1O | 66 ± 3 |
| COC1(C[SiH3])CN1C=O | 73 ± 3 |

| isomer | energy |
|---|---|
| CC(=C=C(Cl)C(O)F)C=O | 0 |
| CC#C[C@](Cl)(C=O)[C@H](O)F | 19 ± 3 |
| CC#C[C@@]1(Cl)[C@@H](F)O[C@H]1O | 55 ± 3 |
| C=C=C1[C@H](O)[C@]1(Cl)[C@H](O)F | 131 ± 3 |

| isomer | energy |
|---|---|
| N/C=C\C=P | 0 |
| N=C/C=C/P | 24 ± 1 |
| N=C/C=C\P | 26 ± 1 |
| N=CCC=P | 35 ± 2 |
| C1N[C@H]2P[C@@H]12 | 97 ± 1 |
| PC1C=CN1 | 111 ± 1 |
| PC1=[NH+][CH-]C1 | 221 ± 1 |

| isomer | energy |
|---|---|
| Nc1[nH]c(C=O)nc1Cl | 0 |
| NC1=NC(C=O)=NC1Cl | 52 ± 3 |
| NC1N=C(C=O)N=C1Cl | 104 ± 3 |
| NC1(Cl)C=NC(C=O)=N1 | 109 ± 3 |